Loss of hydrogen sulfide, calculated barrier and reaction energy (gas phase, electronic energies; reactants and products apart; closed-shell steps only)

barrier, reaction energy in kJ/mol
COC(C)(S)S>>COC(C)=S.S  163 ± 2  10 ± 2
C/C(=N/N)C(S)C=O>>C/C(=C/C=O)N=N.S  194 ± 3  119 ± 2
C/N=C(\[C@H](C)S)[C@@](F)(Cl)OC>>C=N/C(=C/C)C(F)(Cl)OC.S  225 ± 3  86 ± 3
CSCS.NN>>CSC.N=N.S  313 ± 9  67 ± 2
[SiH3]CS>>C=[SiH2].S  341 ± 1  161 ± 1
C#CCCS>>C#CC=C.S  307 ± 1  83 ± 1